Computed reactions, easiest found (gas phase, electronic energies; reactants and products apart; closed-shell steps only)

reaction, barrier, reaction energy (eV)
C=CC1CN1.CO>>CO[C@@H](C)[C@@H]1CN1  2.19 ± 0.02  -0.82 ± 0.02
C=CC1CN1.CO>>COCCC1CN1  2.41 ± 0.02  -0.68 ± 0.02
C=CC1CN1.CO>>C=CC(N)COC  2.51 ± 0.02  -1.20 ± 0.02
C#N.CC#CC1CN1>>C=C=C(C=N)C1CN1  1.48 ± 0.02  -0.38 ± 0.02
C#N.CC#CC1CN1>>CC(=C=C1CN1)C=N  1.62 ± 0.03  -0.11 ± 0.02
C#N.CC#CC1CN1>>C=NC(C)=C=C1CN1  1.98 ± 0.03  +0.32 ± 0.02
C#N.CC#CC1CN1>>CC#CC1CN1C=N  2.26 ± 0.02  -0.47 ± 0.02
COC[C@@H](C)[C@H](C)SC>>C/C=C(\C)COC.CS  2.90 ± 0.03  +0.89 ± 0.03
COC[C@@H](C)[C@H](C)SC>>C=O.CSC(C)C(C)C  3.83 ± 0.09  +0.36 ± 0.03
COC[C@@H](C)[C@H](C)SC>>CC[C@H](SC)[C@H](C)CO  4.58 ± 0.09  -0.40 ± 0.03
CN(C)C1CN1.P>>CN(C)C1CN1P.[H][H]  2.66 ± 0.02  +0.48 ± 0.02
CN(C)C1CN1.P>>CC(NP)N(C)C  2.88 ± 0.09  -1.65 ± 0.02
C1CC1C1CN1.C=CN(C)C>>CN(C)CCN1CC1C1CC1  3.67 ± 0.04  -0.65 ± 0.03
C1CC1C1CN1.C=CN(C)C>>CN(C)CCC1(C2CC2)CN1  4.19 ± 0.04  -0.90 ± 0.03
C/C(CN)=N/C=O>>CC1(/N=C\O)CN1  1.04 ± 0.02  +0.53 ± 0.02
C/C(CN)=N/C=O>>CC1=NC(O)NC1  1.45 ± 0.02  -0.25 ± 0.02
C/C(CN)=N/C=O>>C[C@@H]1[C@H](N)N1C=O  1.83 ± 0.02  +0.50 ± 0.02
C/C(CN)=N/C=O>>CC1(NC=O)CN1  2.50 ± 0.02  +0.21 ± 0.02
C/C(CN)=N/C=O>>CC(=N)CNC=O  2.63 ± 0.02  -0.61 ± 0.02
C/C(CN)=N/C=O>>C=C(CN)NC=O  2.87 ± 0.02  -0.27 ± 0.02
C1=CCC=C1.c1ccc(CC2CN2)cc1>>C1=C[C@@H]2[C@H](C=C1C[C@H]1CN1)[C@@H]1C=C[C@H]2C1  1.53 ± 0.05  +0.23 ± 0.05
C1=CCC=C1.c1ccc(CC2CN2)cc1>>C1=C[C@@H]2[C@H](C=C1C[C@@H]1CN1)[C@@H]1C=C[C@H]2C1  1.54 ± 0.05  +0.23 ± 0.05
CO.CS(=O)(=O)C1CN1>>COS(C)(=O)(O)C1CN1  2.00 ± 0.03  +1.83 ± 0.03